Computed barriers and reaction energies (electronic energies, gas phase; reactants and products apart; closed-shell steps only; ±0.7 kcal/mol)

CC[OH:3].OB(O)/C=C\[C:1]#[N:2] → CC[O:3][C:1](/C=C\B(O)O)=[NH:2] (addition): broken O3–H4; formed C1–O3, N2–H4; ΔE -7 kcal/mol, barrier 59 kcal/mol

N#C/[CH:1]=C\[OH:2].c1c[cH:3][cH:4][nH]1 → N#C[C@H:1](C=[O:2])[C@@H:3]1C=CN[CH2:4]1 (addition): broken O2–H5; formed C1–C3, H5–C4; ΔE 0 kcal/mol, barrier 33 kcal/mol

N#C/[CH:2]=[CH:1]\O.c1c[nH:4]c[cH:3]1 → N#C[CH2:2][C@H:1](O)[C@H:3]1C=C[N:4]=C1 (addition): broken N4–H5; formed C1–C3, C2–H5; ΔE -2 kcal/mol, barrier 50 kcal/mol

N#C/[CH:2]=[CH:1]\O.c1c[nH:4]c[cH:3]1 → N#C[CH2:2][C@H:1](O)[C@@H:3]1C=C[N:4]=C1 (addition): broken N4–H5; formed C1–C3, C2–H5; ΔE -1 kcal/mol, barrier 50 kcal/mol

O/[CH:1]=C\C#[N:2].c1c[cH:3][cH:4][nH]1 → O[C@H:1]1C=C=[N:2][C@@H:4]2NC=C[C@H:3]12 ([4+2] cycloaddition): formed C1–C3, N2–C4; ΔE +43 kcal/mol, barrier 51 kcal/mol

O/[CH:1]=C\C#[N:2].c1c[cH:3][cH:4][nH]1 → O[C@H:1]1C=C=[N:2][C@H:4]2NC=C[C@@H:3]12 ([4+2] cycloaddition): formed C1–C3, N2–C4; ΔE +42 kcal/mol, barrier 52 kcal/mol

O/C=[CH:1]\C#[N:2].c1c[cH:3][cH:4][nH]1 → OC=[C:1]=C=[N:2][CH:4]1NC=C[CH2:3]1 (addition): broken C1–H5; formed N2–C4, H5–C3; ΔE +42 kcal/mol, barrier 61 kcal/mol

COC[C:1](=[OH+])O[B-:2](F)(F)[F:3] → COC[C:1](O)(O[B:2](F)F)[F:3] ([1,3] shift of a group): broken B2–F3; formed C1–F3; ΔE +19 kcal/mol, barrier 33 kcal/mol

[OH+]=[C:1](C[O:3][CH3:4])[O:2][B-](F)(F)F → O[C:1]1([O+:2]([B-](F)(F)F)[CH3:4])C[O:3]1 (rearrangement): broken O3–C4; formed C1–O3, O2–C4; ΔE +34 kcal/mol, barrier 92 kcal/mol

[OH+]=[C:1](CO[CH3:3])[O:2][B-](F)(F)F → O[C:1]1([OH+:2][B-](F)(F)F)CO[CH2:3]1 (rearrangement): broken C3–H4; formed C1–C3, O2–H4; ΔE +28 kcal/mol, barrier 93 kcal/mol

F[B-](F)(F)O[C:1](CO[CH3:3])=[OH+:2] → F[B-](F)(F)[O+]=[C:1]1CO[CH2:3]1.[OH2:2] (loss of water): broken C1–O2, C3–H4; formed C1–C3, O2–H4; ΔE +38 kcal/mol, barrier 98 kcal/mol

N#C/[CH:2]=[CH:1]/O.Nc1c[cH:4]cc[cH:3]1 → N#C[C@@H:2]1[C@@H:1](O)[C@@H:3]2C=C[C@H:4]1C=C2N ([4+2] cycloaddition): formed C1–C3, C2–C4; ΔE +3 kcal/mol, barrier 35 kcal/mol

O/C=C/[C:1]#[N:2].c1cc[cH:4]c([NH2:3])c1 → O/C=C/[C:1](=[NH:2])[CH:4]1C=CC=CC1=[NH:3] (addition): broken N3–H5; formed C1–C4, N2–H5; ΔE +20 kcal/mol, barrier 46 kcal/mol

N#C/[CH:1]=C/[OH:2].N[c:3]1cccc[cH:4]1 → N#C[C@H:1](C=[O:2])[C@@H:4]1C=CC=C[C@H:3]1N (addition): broken O2–H5; formed C1–C4, H5–C3; ΔE +12 kcal/mol, barrier 52 kcal/mol

N[c:3]1cccc[cH:4]1.O/[CH:1]=C/C#[N:2] → N[C@:3]12C=CC=C[C@H:4]1[C@H:1](O)C=C=[N:2]2 ([4+2] cycloaddition): formed C1–C4, N2–C3; ΔE +56 kcal/mol, barrier 62 kcal/mol